Computed reactions, easiest found (gas phase, electronic energies; products apart)

Start: CSC(=S)/C(C)=C/F
1. CSC1=C(C)C(F)S1; Ea = 28.3 ± 0.6 kcal/mol   ΔE 9.8 ± 0.6 kcal/mol
2. [CH2-][S+]1S/C1=C(\C)CF; Ea = 57.8 ± 0.6 kcal/mol   ΔE 37.7 ± 0.6 kcal/mol
3. CS[C@@]12S[C@]1(C)[C@@H]2F; Ea = 63.4 ± 0.6 kcal/mol   ΔE 32.7 ± 0.6 kcal/mol
4. C=[S+][C-](S)/C(C)=C/F; Ea = 72.2 ± 2.2 kcal/mol   ΔE 40.6 ± 0.6 kcal/mol
5. C[C@@H]1C(=S)SC[C@H]1F; Ea = 95.5 ± 0.6 kcal/mol   ΔE -18.2 ± 0.6 kcal/mol
6. C/C(C=S)=C\F.C=S; Ea = 107.3 ± 0.6 kcal/mol   ΔE 34.2 ± 0.6 kcal/mol